Easiest reactions found, calculated (gas phase, no zero-point energy; products apart; closed-shell steps only; from a machine-learned potential, ±0.6 kcal/mol)

reaction, barrier, reaction energy (kcal/mol)
C/C(F)=C/C(C)(N)[SiH3]>>CC(=[NH2+])[C@H]([SiH2-])[C@@H](C)F,58.1,17.3
C/C(F)=C/C(C)(N)[SiH3]>>C/C(F)=[C-]/C(C)([NH3+])[SiH3],64.3,61.1
C/C(F)=C/C(C)(N)[SiH3]>>C/C=C/C(C)(N)[SiH2]F,68.0,-49.4
C/C(F)=C/C(C)(N)[SiH3]>>C=C(F)/C=C(\C)[SiH3].N,72.4,12.4
C/C(F)=C/C(C)(N)[SiH3]>>C=C([SiH3])/C=C(/C)F.N,73.8,8.6
C/C(F)=C/C(C)(N)[SiH3]>>C/C(F)=C/C1(C)N[SiH2]1.[H][H],75.4,32.1